Isomers by computed energy, kcal/mol (gas phase, no zero-point energy; best shapes found; ±0.6 kcal/mol)

isomer,energy
CC1(C)COC(N)=CC1O,0
CC1(C)[C@@H](O)C=C(N)[C@@H]1O,1
CC(C)(C=C=C(N)O)CO,31
CC(C)(CO)C(O)C#CN,38

---

isomer,energy
C=C(O)C(C)C=C=O,0
CC(=O)C(C)C#CO,19
C=C(O)C(C)C#CO,30
C=C(O)/C(C)=C\[C]O,46

---

isomer,energy
CC1(N)CC(C)(C)C(=O)C=N1,0
CC(=N)/N=C\C(=O)C(C)(C)C,13
CC1(C)CC2(N)CN2C=C1O,26
CC(C)=CC(C)(N)/N=C\C=O,31

---

isomer,energy
C[Si](C)(C)NC(=O)NBr,0
C[Si](C)(C)OC(=N)NBr,4
C[Si](C)(C)N/C(O)=N\Br,4
C[Si](C)(C)/N=C(/O)NBr,16
C[Si](C)(C)[NH2+]/C([O-])=N/Br,25

---

isomer,energy
O=C(Cl)CN1CCC1=O,0
O=C1CCN1/C=C(\O)Cl,12
O=C1CCN1/C=C(/O)Cl,20
O=CCC/N=C\C(=O)Cl,20
O=C(Cl)CN1CC=C1O,34

---

isomer,energy
C[C@H]1[C@H](Cl)C(=O)C[C@@H]1F,0
C[C@H]1C(Cl)=C(O)C[C@@H]1F,5
C[C@H]1[C@H](Cl)C(O)=C[C@@H]1F,6
C[C@@H](CCl)[C@@H](F)C=C=O,19
C=CC(F)C/C(O)=C\Cl,29